Retro-[2+2] cycloaddition: 12 computed examples (gas phase, no zero-point energy; products apart; closed-shell steps only; from a machine-learned potential)

(reaction energy, barrier; kJ/mol)
C/C(=C\N)C1OCN1O | C=O.CC(/C=N\O)=C\N | -6 ± 3 | 130 ± 3
CC1(C#CCl)OCO1 | C=O.CC(=O)C#CCl | -14 ± 2 | 165 ± 2
CC1(CN)NCN1 | C=N.CC(=N)CN | 29 ± 2 | 201 ± 2
COC1(CBr)CCC1=O | C=C(CBr)OC.C=C=O | 80 ± 3 | 211 ± 3
COC1(CBr)CCC1=O | C=C.COC(=C=O)CBr | 158 ± 3 | 226 ± 3
NCSC1(F)CC=N1 | C#N.C=C(F)SCN | 27 ± 2 | 242 ± 9
CC(C)[C@]1(CN)CC[C@@H]1C | C=C(CN)C(C)C.C=CC | 78 ± 3 | 270 ± 9
NC1CC(=C=O)C1 | C=C=C=O.C=CN | 130 ± 2 | 273 ± 9
N[C@]12CO[C@@]1(Cl)C2 | C=O.NC1=C(Cl)C1 | 118 ± 2 | 274 ± 9
CO[C@H]1S[C@@H]2CO[C@@H]21 | C1=COC1.COC=S | 83 ± 2 | 274 ± 9
C[C@@H]1C[C@](C)(COCS)C1 | C=C(C)COCS.C=CC | 95 ± 3 | 297 ± 9
CC1CCN1C=O | C/C=N/C=O.C=C | 101 ± 2 | 306 ± 2